Lowest calculated barriers found (electronic energies, gas phase; reactants and products apart; closed-shell steps only)

# C#CC/C=C/C#[N+]CO

| product | barrier (eV) | reaction energy (eV) |
|---|---|---|
| C#CCCC=C=NC=[OH+] | 3.01 ± 0.03 | 0.53 ± 0.03 |

# CNC(C)(O)CC(=O)CN

| product | barrier (eV) | reaction energy (eV) |
|---|---|---|
| CC(=O)CC(=O)CN.CN | 1.64 ± 0.03 | 0.47 ± 0.03 |
| C/C(O)=C/C(=O)CN.CN | 1.96 ± 0.03 | 0.30 ± 0.03 |
| C/N=C(\C)CC(=O)CN.O | 2.01 ± 0.03 | 0.48 ± 0.03 |
| CNC(C)(O)C/C(O)=C\N | 2.84 ± 0.03 | 0.35 ± 0.03 |
| C.CNC(=O)CC(=O)CN | 3.35 ± 0.03 | -0.29 ± 0.03 |
| C=N.CNC(C)(O)CC=O | 4.19 ± 0.03 | 1.24 ± 0.03 |

# CCOC(C)OCO

| product | barrier (eV) | reaction energy (eV) |
|---|---|---|
| C=O.CCOC(C)O | 2.10 ± 0.01 | 0.65 ± 0.01 |
| C=COCC.OCO | 2.79 ± 0.01 | 0.86 ± 0.01 |
| C=C.CC(O)OCO | 3.09 ± 0.01 | 0.71 ± 0.01 |
| CCOC(C)=O.CO | 3.49 ± 0.01 | -0.27 ± 0.01 |
| C[C@H]1OC[C@@H](C)O1.O | 3.93 ± 0.02 | -0.12 ± 0.01 |

# COC(=O)/C=C/N(C)C.O=CO

| product | barrier (eV) | reaction energy (eV) |
|---|---|---|
| COC(=O)CC(OC=O)N(C)C | 0.58 ± 0.04 | -0.41 ± 0.04 |